Calculated reactions (gas phase, electronic energies; relative to separate molecules; closed-shell steps only; ±3 kJ/mol)

Start: COCO[C@H]1CC=NC[C@@H]1C
1. C/C=C/OCOC.C=CN=C; barrier 296 kJ/mol  (retro-[4+2] cycloaddition)
2. CC1=CCC=NC1.COCO; barrier 301 kJ/mol

Start: C#CC1CC=N1.CN1NC1O
1. C#CC1CC=N1.CNNC=O; barrier 116 kJ/mol
2. C=C(O[C@H]1NN1C)[C@H]1CC=N1; barrier 217 kJ/mol  (addition)
3. CN1N[C@H]1O/C=C/[C@@H]1CC=N1; barrier 241 kJ/mol  (addition)

Start: ON1COCSC1
1. C1=NCSCO1.O; barrier 277 kJ/mol  (loss of water)
2. C1=NCOCS1.O; barrier 281 kJ/mol  (loss of water)
3. CSCOCN=O; barrier 456 kJ/mol
4. COCSCN=O; barrier 483 kJ/mol

Start: N=NC1SN1O.O=C=CC(=O)S
1. O=C(S)CC(=O)N/N=C1/SN1O; barrier 152 kJ/mol  (addition)
2. O=C(S)CC(=O)N/N=C1\SN1O; barrier 155 kJ/mol  (addition)